Computed reactions, easiest found (gas phase, no zero-point energy; reactants and products apart; closed-shell steps only; from a machine-learned potential, ±0.6 kcal/mol)

reaction, barrier, reaction energy (kcal/mol)
CS/C=C1/NCCO1>>CSCC1=NCCO1  58.2  -12.9
CS/C=C1/NCCO1>>CSC=C=NCCO  80.3  +17.7
CS/C=C1/NCCO1>>C=N/C(=C/SC)OC  112.7  +17.9
CCN(C)[SiH3].CSN1[S+]2OC12[O-]>>CCN(C)[SiH2][SH+]O/C([O-])=N/SC  16.0  -11.3
CSSN(C)C(=O)Cl>>CO/C(Cl)=N/SSC  72.8  +19.9
CSSN(C)C(=O)Cl>>C/[N+]([S-])=C(\O)Cl.C=S  82.6  +67.2
CSSN(C)C(=O)Cl>>CCl.CSSN=C=O  84.0  +17.4